Easiest reactions found, calculated (electronic energies, gas phase; reactants and products apart; closed-shell steps only; from a machine-learned potential, ±2 kJ/mol)

{
  "reactant": "CC[C@@H](C)[C@](C)([SiH3])C(=S)Br",
  "reactions_kj_mol": [
    {
      "product": "CC[C@@H](C)[C@]1(C)[SiH2][C@@]1(S)Br",
      "barrier": 200,
      "reaction_energy": 63
    },
    {
      "product": "C=CCC.CC([SiH3])C(=S)Br",
      "barrier": 331,
      "reaction_energy": 92
    },
    {
      "product": "C[C@H]([SiH3])[C@H](C)CCC(=S)Br",
      "barrier": 383,
      "reaction_energy": 6
    }
  ]
}

{
  "reactant": "C=CCCCCl.NO",
  "reactions_kj_mol": [
    {
      "product": "CC(CCCCl)ON",
      "barrier": 212,
      "reaction_energy": -83,
      "type": "addition"
    },
    {
      "product": "ONCCCCCCl",
      "barrier": 235,
      "reaction_energy": -83,
      "type": "addition"
    }
  ]
}

{
  "reactant": "O=[N+]([O-])C(Cl)CCl",
  "reactions_kj_mol": [
    {
      "product": "Cl/C=C/Cl.O=NO",
      "barrier": 213,
      "reaction_energy": 65
    },
    {
      "product": "Cl/C=C\\Cl.O=NO",
      "barrier": 215,
      "reaction_energy": 62
    },
    {
      "product": "[O-]/[N+](O)=C(\\Cl)CCl",
      "barrier": 263,
      "reaction_energy": 56,
      "type": "[1,3] hydrogen shift"
    },
    {
      "product": "O=NOC(Cl)CCl",
      "barrier": 264,
      "reaction_energy": -18,
      "type": "[1,2] shift of a group"
    }
  ]
}

{
  "reactant": "C=CC(N)(N)S.FC1=C2CN2S1",
  "reactions_kj_mol": [
    {
      "product": "C=C[C@@](N)(S)[NH2+][C@]1(F)SN2C[C-]21",
      "barrier": 60,
      "reaction_energy": 42,
      "type": "addition"
    }
  ]
}

{
  "reactant": "C=P(C)(C)C.CC(Cl)Cl",
  "reactions_kj_mol": [
    {
      "product": "CC(Cl)(Cl)P(C)(C)(C)C",
      "barrier": 75,
      "reaction_energy": -13,
      "type": "addition"
    }
  ]
}

{
  "reactant": "C=CO.CC(Cl)C#N",
  "reactions_kj_mol": [
    {
      "product": "CC(Cl)C(=N)CC=O",
      "barrier": 86,
      "reaction_energy": -80,
      "type": "addition"
    },
    {
      "product": "CC(Cl)=C=NC(C)O",
      "barrier": 158,
      "reaction_energy": 9,
      "type": "addition"
    },
    {
      "product": "CC(Cl)/C=N/CC=O",
      "barrier": 181,
      "reaction_energy": -45,
      "type": "addition"
    },
    {
      "product": "C=COC(=N)C(C)Cl",
      "barrier": 222,
      "reaction_energy": -51,
      "type": "addition"
    }
  ]
}